Calculated reaction energies (electronic energies, gas phase; reactants and products apart; closed-shell steps only)

From C=C(C)P(N)CC
- CC[PH]1(N)C=C1C: ΔE 53.0 ± 0.6 kcal/mol
- CCP1NC1(C)C: ΔE 8.6 ± 0.5 kcal/mol
- C=CC.CCP=N: ΔE 29.4 ± 0.5 kcal/mol  (loss of propene)
- CC1CCCP1N: ΔE -15.7 ± 0.5 kcal/mol

* * *

From CN(/C=C/S(C)=O)CC1CC1
- C/N=C\CS(C)=O.C=C1CC1: ΔE 34.4 ± 0.8 kcal/mol

* * *

From CC(=N)OC=N.N[C@@H]1O[C@H]1F
- CC(N)=O.N=CN[C@@H]1O[C@H]1F: ΔE -16.8 ± 0.8 kcal/mol

* * *

From CCC1(C)NC=NN1C
- CC/C(C)=[N+](/C)[N-]C=N: ΔE 24.6 ± 0.7 kcal/mol  (ring opening)
- CCC1(C)N[C]NN1C: ΔE 27.9 ± 0.6 kcal/mol  ([1,2] hydrogen shift)
- CC/C(C)=N/C/N=N/C: ΔE 20.2 ± 0.6 kcal/mol
- C=C(CC)NC/N=N/C: ΔE 21.4 ± 0.6 kcal/mol
- C=C(CC)N(C)NC=N: ΔE 18.6 ± 0.6 kcal/mol

* * *

From CC(C)C(C)(S)Cl
- C=C(S)C(C)C.Cl: ΔE 17.4 ± 0.5 kcal/mol  (loss of hydrogen chloride)
- CC(=S)C(C)C.Cl: ΔE 13.0 ± 0.5 kcal/mol  (loss of hydrogen chloride)
- CC(C)=C(C)S.Cl: ΔE 14.9 ± 0.5 kcal/mol  (loss of hydrogen chloride)
- CC(Cl)C(C)(C)S: ΔE -2.7 ± 0.5 kcal/mol
- CC(C)=C(C)Cl.S: ΔE 17.3 ± 0.5 kcal/mol  (loss of hydrogen sulfide)
- C=C(Cl)C(C)C.S: ΔE 19.5 ± 0.5 kcal/mol  (loss of hydrogen sulfide)
- CC(=S)Cl.CCC: ΔE 18.9 ± 0.5 kcal/mol
- CC(S)C(C)(C)Cl: ΔE -3.2 ± 0.5 kcal/mol

* * *

From C[C@@H]1C[C@](N)(Cl)C=NN1
- CC1CC(=N)C=NN1.Cl: ΔE 12.5 ± 0.6 kcal/mol  (loss of hydrogen chloride)
- C=CC.N=N/C=C(/N)Cl: ΔE 46.6 ± 0.6 kcal/mol  (retro-[4+2] cycloaddition)
- CC1C=C(N)C=NN1.Cl: ΔE 16.5 ± 0.6 kcal/mol  (loss of hydrogen chloride)
- C[C@@H]1C[C@]([NH3+])(Cl)[C-]=NN1: ΔE 78.5 ± 0.6 kcal/mol  ([1,3] hydrogen shift)

* * *

From N#CS/C=C\Br.N=C(O)CCl
- N#CSCC(Br)NC(=O)CCl: ΔE -34.2 ± 0.8 kcal/mol  (addition)
- N#CSC(CBr)N/C(O)=C/Cl: ΔE -12.4 ± 0.8 kcal/mol  (addition)
- N#CS[C@@H](CBr)[C@H](Cl)C(=N)O: ΔE -24.4 ± 0.8 kcal/mol  (addition)

* * *

From COC1=C(C)C1=O
- CC(=O)C(C)=C=O: ΔE -45.8 ± 0.3 kcal/mol
- C=C1C(O)=C1OC: ΔE 30.1 ± 0.3 kcal/mol  ([1,5] hydrogen shift)
- CC1=C(O)C12CO2: ΔE 30.0 ± 0.3 kcal/mol

* * *

From CN(C)/C=C/C(F)(F)F
- CN(C)C(F)C=C(F)F: ΔE 18.5 ± 0.6 kcal/mol  ([1,3] shift of a group)

* * *

From C=C=C=C(Cl)Cl
- C=C(Cl)C#CCl: ΔE -4.8 ± 0.4 kcal/mol  ([1,3] shift of a group)
- C#CC#CCl.Cl: ΔE 22.2 ± 0.4 kcal/mol  (loss of hydrogen chloride)
- C=C1C(Cl)=C1Cl: ΔE 13.8 ± 0.4 kcal/mol

* * *

From CCOC#CSCC
- C=C.CCSC=C=O: ΔE -11.4 ± 0.6 kcal/mol  (loss of ethylene)
- C=C.CCOC=C=S: ΔE 13.3 ± 0.6 kcal/mol  (loss of ethylene)
- CCOC(=C=S)CC: ΔE -17.4 ± 0.6 kcal/mol  ([1,3] shift of a group)

* * *

From CN(/C=C/c1ccc(F)cc1)CCO
- C=O.CN(C)/C=C/c1ccc(F)cc1: ΔE 20.6 ± 1.0 kcal/mol  (loss of formaldehyde)
- C/N=C\CO.C=Cc1ccc(F)cc1: ΔE 24.1 ± 1.0 kcal/mol